Computed reactions and their energies (gas phase, electronic energies; relative to separate molecules; machine-learned potential, ±0.8 kcal/mol)

{"reactant": "CC1(F)N=C1F.CC1=CC12CN2", "reactions_kcal_mol": [{"product": "CC1=C[C@@]12NC[C@]1(F)N2[C@]1(C)F", "reaction_energy": -65}, {"product": "C=C1[C@@H](N2[C@H](F)[C@]2(C)F)[C@@]12CN2", "reaction_energy": -32, "type": "addition"}]}